Loss of isocyanic acid, calculated (gas phase, electronic energies; products apart; closed-shell steps only; machine-learned potential, ±0.7 kcal/mol)

barrier, reaction energy in kcal/mol
CCC1(OC#N)OCC1=O | C/C=C1/OCC1=O.N=C=O | 26.6 | -7.4
C=C(Cl)C(Cl)(C=O)C(N)=O | C=C(Cl)/C(Cl)=C\O.N=C=O | 45.1 | 16.6
NC(=O)O/C=N/O | N=C=O.O/C=N/O | 51.9 | 16.1
C=C(Cl)C(Cl)(C=O)C(N)=O | C/C(Cl)=C(\Cl)C=O.N=C=O | 56.5 | 7.9
CN/C(N=C=O)=N/N=N/N | CN=C=N/N=N/N.N=C=O | 61.1 | 32.4
C=C(Cl)C(Cl)(C=O)C(N)=O | C=C(Cl)C(Cl)C=O.N=C=O | 73.4 | 13.3
NC(=O)[C@@H]1C(=O)N[C@H]1c1ccco1 | N=C=O.O=C1CC(c2ccco2)N1 | 87.8 | 19.3
CC1(C(N)=O)NCCNS1 | CC1NCCNS1.N=C=O | 87.8 | 20.5
NC(=O)C1CNC1=O | N=C=O.O=C1CCN1 | 87.8 | 19.1
COC[C@@H]1NC(=O)[C@@H]1C(N)=O | COCC1CC(=O)N1.N=C=O | 92.1 | 19.7
NC(=O)[C@@H]1C(=O)N[C@@H]1CCO | N=C=O.O=C1CC(CCO)N1 | 92.6 | 20.2
N=C(O)C(O)CO | N=C=O.OCCO | 95.5 | 7.7